Calculated reactions (gas phase, electronic energies; from a machine-learned potential, ±0.8 kcal/mol)

reactant: CC(C)(O)C(C)(S(C)(=O)=[O:2])[OH2+:1]
product: CC(C)(O)C(C)(S(C)(=O)=[OH+:2])[OH:1]
bonds: broken O1–H3; formed O2–H3
barrier: 0.7 kcal/mol

reactant: CS(=O)(=O)[C:3](C)([C:2](C)(O)[CH3:1])[OH2+:4]
product: CS(=O)(=O)[C:3](C)([CH3:1])[C:2](C)=[OH+].[OH2:4]
bonds: broken C1–C2, C3–O4; formed C1–C3
barrier: 33.0 kcal/mol

reactant: CC(C)([OH:1])[C:2](C)(S(C)(=O)=O)[OH2+:3]
product: CC1(C)[O:1][C:2]1(C)S(C)(=O)=O.[OH3+:3]
bonds: broken O1–H4, C2–O3; formed O1–C2, O3–H4
barrier: 36.8 kcal/mol